[1,5] hydrogen shift, calculated (electronic energies, gas phase; closed-shell steps only; from a machine-learned potential)

(barrier, reaction energy; kJ/mol)
C/C(S)=C(\C)C(=O)CP(C)N → CC(=S)/C(C)=C(\O)CP(C)N: 10 ± 3, -8 ± 3
[OH+]=CCc1ccncc1 → O=CCC1=CC=[N+]=CC1: 57 ± 3, +49 ± 3
[OH+]=CCc1ccc(Cl)cc1 → O=CCC1=C[CH+]C(Cl)=CC1: 60 ± 3, +55 ± 3
[OH+]=CCc1ccc(F)cc1 → O=CCC1=C[CH+]C(F)=CC1: 62 ± 3, +59 ± 3
C/C=C(/C)C=N → C=C/C(C)=C\N: 138 ± 2, +8 ± 2
CC1=CC=CP(C)C1 → CC1=CP(C)CC=C1: 190 ± 2, +3 ± 2
C/C(Br)=C1/CCC1=N → C=C(Br)C1=C(N)CC1: 206 ± 2, +13 ± 2
COC1=COCC(CF)=C1 → COC1=CC(CF)=COC1: 207 ± 3, -22 ± 3
C=CC#CC(C)=C(C)C → C=CC=C=C(C)C(=C)C: 209 ± 2, 0 ± 2
OCC1C=[NH+]C([SiH3])=C1 → [OH2+]CC1C=NC([SiH3])=C1: 220 ± 2, +163 ± 2
N#CCCC=[OH+] → [NH+]#CCC[C]O: 254 ± 2, +165 ± 2
CC(=S)[Si]1(Cl)C=NN=CO1 → C=C([S-])[Si]1(Cl)C=[N+]=NCO1: 269 ± 9, +187 ± 9
O=C1C=C(S)C1Cl → OC1=CC(=S)C1Cl: 294 ± 2, +24 ± 2
P/C(S)=C1\C=C(Cl)NCC1 → PC(S)C1=CC(Cl)=NCC1: 310 ± 3, +5 ± 3
CC#CC1=NCCC(C)(F)S1 → CC=C=C1N=CCC(C)(F)S1: 348 ± 4, +21 ± 3